Calculated barriers for different R in [R]C=CO with hydrogen bromide (addition) (gas phase, electronic energies; relative to separate molecules; lowest routes found; ±0.5 kcal/mol)

R = phenyl: Br.O/C=C/c1ccccc1 → OCC(Br)c1ccccc1

| R | barrier relative to R = H (kcal/mol) | reaction energy (kcal/mol) |
|---|---|---|
| H | 0.0 | -17.8 |
| dihydroxyboryl | -1.1 | -15.5 |
| carboxymethyl | -4.7 | -19.6 |
| 4-fluorophenyl | -12.1 | -16.7 |
| phenyl | -11.7 | -16.8 |
| methoxymethyl | -7.3 | -19.7 |
| cyanomethyl | -2.3 | -18.8 |
| methoxy | -27.9 | -25.2 |
| chloro | -5.2 | -18.6 |
| propargyl | -4.8 | -20.0 |
| 2-hydroxyethyl | -8.5 | -20.0 |
(R = H: 44.4 kcal/mol)